Easiest reactions found, calculated (electronic energies, gas phase; products apart; from a machine-learned potential)

reactant: C/C(=C/C=N)CO
product: CC(C=O)/C=C\N
barrier: 151 ± 2 kJ/mol
reaction energy: -32 ± 2 kJ/mol

reactant: C/C(=C/C=N)CO
product: C#N.C=C(C)CO
barrier: 462 ± 9 kJ/mol
reaction energy: +57 ± 2 kJ/mol